Calculated start, saddle point and product (gas phase, electronic energies; machine-learned potential, ±0.6 kcal/mol)

C=C1CCC(C)OC1=O → C=CCCC(=C)C(=O)O

Reactant (Å):
C -0.386 -0.434 -2.866
C -0.047 -0.257 -1.588
C 0.202 1.090 -0.971
C -0.273 1.075 0.472
C 0.447 -0.028 1.211
C 0.019 -0.169 2.651
O 0.210 -1.317 0.605
C 0.042 -1.480 -0.726
O -0.065 -2.597 -1.158
H -0.555 -1.428 -3.252
H -0.495 0.411 -3.531
H 1.274 1.305 -0.980
H -0.288 1.864 -1.558
H -1.350 0.898 0.521
H -0.067 2.026 0.964
H 1.526 0.152 1.159
H 0.221 0.754 3.191
H -1.048 -0.380 2.703
H 0.557 -0.983 3.131

Transition state (Å), 57.9 kcal/mol above it:
C -0.765 -0.288 -2.555
C -0.031 -0.146 -1.453
C 0.519 1.146 -0.915
C 0.110 1.305 0.567
C 0.569 0.205 1.484
C -0.358 -0.619 2.136
O 1.409 -1.173 0.055
C 0.291 -1.259 -0.509
O -0.632 -2.015 -0.066
H -1.147 -1.258 -2.840
H -0.990 0.556 -3.193
H 1.605 1.142 -0.986
H 0.134 1.993 -1.481
H -0.977 1.375 0.623
H 0.524 2.240 0.951
H 1.611 0.194 1.768
H -1.365 -0.224 2.220
H -0.577 -1.472 1.195
H -0.006 -1.198 2.979

Product (Å), at 9.5 kcal/mol:
C -1.233 -0.332 -1.860
C -0.084 -0.283 -1.179
C 0.639 0.997 -0.871
C 0.194 1.607 0.467
C 0.439 0.706 1.636
C -0.524 0.227 2.422
O 1.656 -1.587 -0.207
C 0.547 -1.532 -0.679
O -0.226 -2.628 -0.817
H -1.740 -1.267 -2.042
H -1.678 0.574 -2.249
H 1.711 0.804 -0.845
H 0.445 1.714 -1.669
H -0.869 1.851 0.414
H 0.738 2.544 0.609
H 1.468 0.418 1.818
H -1.563 0.479 2.255
H 0.302 -3.361 -0.477
H -0.298 -0.426 3.253

Changing bonds at start, saddle and product (Å; atoms numbered as listed): C5–O7 1.44, 2.16, 3.18; C6–H18 1.09, 1.29, 4.69; O9–H18 4.56, 1.37, 0.96


CC1=CC(=S)C(N)(N)[SiH2]CO1 → CC1=CC(=S)C(=N)[SiH2]CO1.N (loss of ammonia)

Reactant (Å):
C -2.965 0.167 -1.148
C -1.518 0.015 -0.812
C -1.054 -1.040 -0.103
C 0.241 -1.296 0.515
S 0.805 -2.836 0.610
C 1.005 -0.138 1.119
N 0.068 0.844 1.657
N 1.961 -0.594 2.122
Si 1.803 0.748 -0.365
C 0.540 0.758 -1.757
O -0.808 1.033 -1.338
H -3.105 0.201 -2.228
H -3.322 1.114 -0.741
H -3.554 -0.642 -0.727
H -1.765 -1.842 0.034
H -0.431 0.424 2.434
H 0.589 1.625 2.040
H 2.359 -1.488 1.854
H 2.710 0.076 2.246
H 3.009 0.030 -0.823
H 2.171 2.107 0.092
H 0.557 -0.214 -2.259
H 0.764 1.520 -2.502

Transition state (Å), 52.2 kcal/mol above it:
C -2.946 0.138 -1.281
C -1.508 -0.000 -0.913
C -1.035 -1.094 -0.262
C 0.189 -1.307 0.475
S 0.708 -2.842 0.783
C 0.877 -0.083 1.059
N -0.041 0.755 1.796
N 1.764 -0.530 2.230
Si 1.774 0.853 -0.309
C 0.557 0.852 -1.739
O -0.808 1.064 -1.347
H -3.059 0.239 -2.360
H -3.332 1.047 -0.820
H -3.525 -0.709 -0.925
H -1.726 -1.923 -0.209
H 0.915 0.077 2.784
H 0.217 1.733 1.686
H 1.861 -1.550 2.291
H 2.666 -0.069 2.268
H 3.021 0.200 -0.776
H 2.090 2.199 0.208
H 0.626 -0.110 -2.258
H 0.775 1.637 -2.461

Product (Å), at 8.4 kcal/mol:
C -2.939 0.234 -2.104
C -1.697 0.030 -1.302
C -1.495 -1.080 -0.546
C -0.500 -1.285 0.477
S -0.079 -2.756 1.063
C 0.140 -0.079 1.078
N -0.351 0.385 2.166
N 2.770 -0.080 2.597
Si 1.500 0.707 0.046
C 0.566 0.783 -1.602
O -0.849 1.070 -1.453
H -2.698 0.301 -3.164
H -3.391 1.182 -1.812
H -3.653 -0.566 -1.938
H -2.199 -1.890 -0.677
H 2.510 0.306 3.495
H 0.187 1.201 2.463
H 2.356 -1.006 2.558
H 3.774 -0.205 2.613
H 2.695 -0.112 -0.211
H 1.812 2.051 0.560
H 0.666 -0.175 -2.121
H 0.938 1.560 -2.268

Bond lengths, start to saddle to product (Å; atoms in order): C6–N8 1.46, 1.53, 3.04; N7–H16 1.02, 1.53, 3.16; N8–H16 2.62, 1.18, 1.01